Calculated barriers (electronic energies, gas phase; relative to separate molecules; ±0.5 kcal/mol)

COC(=O)CC(=O)O.Cl
1. COC(=O)CC(=O)Cl.O; barrier 34.0 kcal/mol

Cl.NCC(=O)O
1. NCC(O)(O)Cl; barrier 23.2 kcal/mol  (addition)
2. NCC(=O)Cl.O; barrier 31.4 kcal/mol
3. C=N.Cl.O=CO; barrier 50.2 kcal/mol  (loss of formic acid)

C=C(C)CC(=O)O.Cl
1. C=C(C)CC(O)(O)Cl; barrier 25.4 kcal/mol  (addition)
2. C=C(C)CC(=O)Cl.O; barrier 30.9 kcal/mol